Substituent effects on [R]CC(CO)OC(C)=O (loss of ketene), computed (gas phase, no zero-point energy; products apart; closed-shell steps only; lowest routes found; machine-learned potential, ±0.5 kcal/mol)

R = cyanomethyl: CC(=O)OC(CO)CCC#N → C=C=O.N#CCCC(O)CO

R,barrier relative to R = H / kcal/mol,reaction energy / kcal/mol
acetoxy,-1,+39
cyano,-1,+38
2-hydroxyethyl,0,+36
H,0,+40
cyanomethyl,0,+38
(R = H: 78 kcal/mol)